Calculated reactions (gas phase, electronic energies; relative to separate molecules; closed-shell steps only)

Start: C=CN1COCC(C)O1
1. C/C=N\COCC(C)=O; Ea = 38.2 ± 0.7 kcal/mol
2. C=C=NCOCC(C)O; Ea = 83.6 ± 0.7 kcal/mol

Start: CN/C(N)=C(/C)PC
1. C/N=C(\N)C(C)PC; Ea = 50.7 ± 0.6 kcal/mol
2. C[NH2+]/C([NH-])=C(/C)PC; Ea = 51.6 ± 0.6 kcal/mol
3. C[N-]/C([NH3+])=C(/C)PC; Ea = 53.6 ± 0.6 kcal/mol
4. C.C/N=C(\N)C(C)=P; Ea = 57.3 ± 0.6 kcal/mol

Start: [BH3-]/[NH+]=C/[SiH3]
1. BNC[SiH3]; Ea = 27.3 ± 0.3 kcal/mol
2. BNC=[SiH2].[H][H]; Ea = 47.1 ± 0.4 kcal/mol
3. B/N=C\[SiH3].[H][H]; Ea = 48.6 ± 0.3 kcal/mol
4. [BH3-][NH+]1C[SiH2]1; Ea = 55.6 ± 0.3 kcal/mol
5. [BH3-][N+]1=C[SiH2]1.[H][H]; Ea = 82.3 ± 0.4 kcal/mol

Start: FCSC/N=C\C1CO1
1. C=NCC1CO1.FC=S; Ea = 43.1 ± 0.6 kcal/mol
2. C=N[C@@H](F)[C@@H]1CO1.C=S; Ea = 57.9 ± 0.6 kcal/mol
3. O=C/C=C\NCSCF; Ea = 64.3 ± 2.1 kcal/mol
4. OC/C=C/N=C/SCF; Ea = 67.1 ± 0.6 kcal/mol
5. OCC=C=NCSCF; Ea = 75.6 ± 0.6 kcal/mol

Start: CCC1=C(C)CC1Cl
1. C=C(C)/C(=C/Cl)CC; Ea = 34.2 ± 0.6 kcal/mol
2. CCC1=C(C)C=C1.Cl; Ea = 64.8 ± 0.6 kcal/mol
3. C=C=C(CC)C(C)Cl; Ea = 102.8 ± 0.6 kcal/mol

Start: NC1=NC(F)(Cl)N1C=O
1. NC(/N=C(/F)Cl)=N\C=O; Ea = 19.8 ± 0.6 kcal/mol
2. NC(/N=C(\F)Cl)=N\C=O; Ea = 20.2 ± 0.6 kcal/mol
3. N=C=NC(F)(Cl)/N=C/O; Ea = 36.8 ± 0.6 kcal/mol
4. N#CN.O=C/N=C(\F)Cl; Ea = 58.5 ± 0.6 kcal/mol

Start: BC(C)(CN)C(=O)OC
1. [BH3-]C(C)(C=[NH2+])C(=O)OC; Ea = 8.8 ± 0.6 kcal/mol

Start: C=CC(=C)OCl.O=NC1(O)CO1
1. C=C[C@@](C)(OCl)O[C@]1(N=O)CO1; Ea = 40.5 ± 0.9 kcal/mol
2. C/C(=C\COC1(N=O)CO1)OCl; Ea = 41.5 ± 0.9 kcal/mol
3. C/C(=C\C[C@@H]1O[C@]1(O)N=O)OCl; Ea = 54.1 ± 0.8 kcal/mol
4. C=C(CCOC1(N=O)CO1)OCl; Ea = 55.1 ± 0.8 kcal/mol

Start: C=C(O)CC(O)/C=N/CC
1. C=C(C)O.CC/N=C/C=O; Ea = 43.2 ± 0.7 kcal/mol
2. C=C(C)O.CCN=C=CO; Ea = 83.4 ± 0.8 kcal/mol
3. C=C(O)CC=C=NCC.O; Ea = 86.3 ± 0.7 kcal/mol
4. C=C=O.CC/N=C/C(C)O; Ea = 93.8 ± 0.7 kcal/mol
5. C=C(O)CC=O.C=NCC; Ea = 104.9 ± 0.7 kcal/mol

Start: C/C=N\C(F)C1=COCC1
1. C/C=N\C(F)/C(C=O)=C/C; Ea = 65.1 ± 0.7 kcal/mol

Start: CC#CC(C)(F)F
1. C=C(F)C#CC.F; Ea = 65.8 ± 0.5 kcal/mol
2. C=C=C=C(C)F.F; Ea = 71.9 ± 0.5 kcal/mol
3. CC1=C(F)C1(C)F; Ea = 79.0 ± 0.5 kcal/mol
4. CC1CC1=C(F)F; Ea = 103.1 ± 0.5 kcal/mol
5. C.C=C=C=C(F)F; Ea = 107.8 ± 0.5 kcal/mol
6. C#CC.C=C(F)F; Ea = 111.5 ± 0.5 kcal/mol

Start: C=C(F)O/C=C/C(C)C
1. C#CC(C)C.CC(=O)F; Ea = 49.5 ± 0.6 kcal/mol
2. CC(C)/C=C/CC(=O)F; Ea = 67.6 ± 0.6 kcal/mol
3. C#CF.CC(C)CC=O; Ea = 77.8 ± 0.6 kcal/mol